Calculated reaction energies (gas phase, electronic energies; reactants and products apart; closed-shell steps only)

{
  "reactant": "C1N[C@H]2S[C@H]2O1.CC(C)(N)CS",
  "reactions_kcal_mol": [
    {
      "product": "C[C@@](N)(CS)CS[C@H]1COCN1",
      "reaction_energy": -15.2,
      "error": 0.8
    }
  ]
}

---

{
  "reactant": "ClC1=CN1",
  "reactions_kcal_mol": [
    {
      "product": "N=C=CCl",
      "reaction_energy": -48.5,
      "error": 0.3
    },
    {
      "product": "ClC1[C]N1",
      "reaction_energy": -6.4,
      "error": 0.3,
      "type": "[1,2] shift of a group"
    }
  ]
}

---

{
  "reactant": "C=C1C=CC(Br)O1",
  "reactions_kcal_mol": [
    {
      "product": "C=C1OC=CC1Br",
      "reaction_energy": 4.7,
      "error": 0.5,
      "type": "[1,3] shift of a group"
    },
    {
      "product": "BrCc1ccco1",
      "reaction_energy": -10.9,
      "error": 0.5,
      "type": "[1,5] shift of a group"
    },
    {
      "product": "Cc1ccc(Br)o1",
      "reaction_energy": -9.3,
      "error": 0.5,
      "type": "[1,5] hydrogen shift"
    }
  ]
}

---

{
  "reactant": "CC(C)N[C@H](N)[C@@H](C)S",
  "reactions_kcal_mol": [
    {
      "product": "CC(C)N.CC(S)C=N",
      "reaction_energy": 15.9,
      "error": 0.6
    },
    {
      "product": "CC(S)/C=N/C(C)C.N",
      "reaction_energy": 9.2,
      "error": 0.6,
      "type": "loss of ammonia"
    },
    {
      "product": "C[C-](S)C(N)[NH2+]C(C)C",
      "reaction_energy": 51.9,
      "error": 0.6,
      "type": "[1,3] hydrogen shift"
    },
    {
      "product": "C/C(S)=C/NC(C)C.N",
      "reaction_energy": 10.7,
      "error": 0.6,
      "type": "loss of ammonia"
    },
    {
      "product": "CC(S)/C=N\\C(C)C.N",
      "reaction_energy": 14.2,
      "error": 0.6,
      "type": "loss of ammonia"
    },
    {
      "product": "CC(C)NCN.CC=S",
      "reaction_energy": 25.5,
      "error": 0.6
    },
    {
      "product": "CC(C)/N=C/N.CCS",
      "reaction_energy": 9.4,
      "error": 0.6
    },
    {
      "product": "CC(C)NC=N.C[CH-][SH2+]",
      "reaction_energy": 78.0,
      "error": 0.6
    }
  ]
}

---

{
  "reactant": "C/C=C(/C)C(=O)/C=C/C",
  "reactions_kcal_mol": [
    {
      "product": "C=C/C(C)=C(O)/C=C/C",
      "reaction_energy": 7.5,
      "error": 0.4,
      "type": "[1,5] hydrogen shift"
    }
  ]
}

---

{
  "reactant": "C=C([SiH3])C=O.C=CCC1CP1",
  "reactions_kcal_mol": [
    {
      "product": "O=C[C@H]([SiH3])CC/C=C/[C@@H]1CP1",
      "reaction_energy": -23.9,
      "error": 0.8,
      "type": "addition"
    },
    {
      "product": "O=C[C@H]([SiH3])CC/C=C\\[C@@H]1CP1",
      "reaction_energy": -24.6,
      "error": 0.8,
      "type": "addition"
    },
    {
      "product": "C[C@]([SiH3])(C=O)C/C=C/[C@H]1CP1",
      "reaction_energy": -24.1,
      "error": 0.8,
      "type": "addition"
    },
    {
      "product": "C[C@H](CC([SiH3])=C=O)C[C@H]1CP1",
      "reaction_energy": -29.9,
      "error": 0.8,
      "type": "addition"
    },
    {
      "product": "C=CCC1(C/C([SiH3])=C\\O)CP1",
      "reaction_energy": -18.2,
      "error": 0.8,
      "type": "addition"
    },
    {
      "product": "C=CCC1CP1OCC(=C)[SiH3]",
      "reaction_energy": -19.4,
      "error": 0.8,
      "type": "addition"
    }
  ]
}

---

{
  "reactant": "C=COC(=C=CC)O[SiH3]",
  "reactions_kcal_mol": [
    {
      "product": "CC(C#CO[SiH3])CC=O",
      "reaction_energy": -8.5,
      "error": 0.6,
      "type": "[3,3] sigmatropic shift"
    },
    {
      "product": "CC#C[C@]1(O[SiH3])O[C@@H]1C",
      "reaction_energy": -3.7,
      "error": 0.6
    },
    {
      "product": "C#C.C/C=C/C(=O)O[SiH3]",
      "reaction_energy": -14.2,
      "error": 0.6,
      "type": "loss of acetylene"
    },
    {
      "product": "C=C=O.CCC#CO[SiH3]",
      "reaction_energy": 13.4,
      "error": 0.6,
      "type": "loss of ketene"
    },
    {
      "product": "C=CC#CO[SiH3].C=CO",
      "reaction_energy": 23.0,
      "error": 0.6
    },
    {
      "product": "[SiH3]OC1=C=CCCCO1",
      "reaction_energy": -7.9,
      "error": 0.6
    }
  ]
}

---

{
  "reactant": "C=CCC(C)(CO)SNSC",
  "reactions_kcal_mol": [
    {
      "product": "C=CC.CSNS/C(C)=C/O",
      "reaction_energy": 19.4,
      "error": 0.8,
      "type": "loss of propene"
    },
    {
      "product": "C=CCC(C)SNSC.C=O",
      "reaction_energy": 21.2,
      "error": 0.8,
      "type": "loss of formaldehyde"
    },
    {
      "product": "CSNS[C@@]1(CO)C[C@@H](C)C1",
      "reaction_energy": 0.1,
      "error": 0.8
    }
  ]
}

---

{
  "reactant": "C=C(CCOC)C(C)CS",
  "reactions_kcal_mol": [
    {
      "product": "C/C=C(/C)CCOC.C=S",
      "reaction_energy": 25.8,
      "error": 0.7
    },
    {
      "product": "COCC[C@]1(C)SC[C@H]1C",
      "reaction_energy": -5.5,
      "error": 0.7
    },
    {
      "product": "C=C(C)C(=C)CCOC.S",
      "reaction_energy": 16.1,
      "error": 0.7,
      "type": "loss of hydrogen sulfide"
    },
    {
      "product": "C/C=C/S.C=CCCOC",
      "reaction_energy": 24.4,
      "error": 0.7
    },
    {
      "product": "C=C(CC)CCOC.C=S",
      "reaction_energy": 27.6,
      "error": 0.7
    },
    {
      "product": "C=C(CCO)[C@H](C)[C@@H](C)S",
      "reaction_energy": -11.1,
      "error": 0.7
    }
  ]
}

---

{
  "reactant": "C=NC(=O)N(C)C(C)Br",
  "reactions_kcal_mol": [
    {
      "product": "Br.C=CN(C)C(=O)N=C",
      "reaction_energy": 20.3,
      "error": 0.6,
      "type": "loss of hydrogen bromide"
    },
    {
      "product": "C/C=N/C.C=NC(=O)Br",
      "reaction_energy": 31.9,
      "error": 0.6
    },
    {
      "product": "C=NC(C)Br.CN=C=O",
      "reaction_energy": 17.4,
      "error": 0.6
    },
    {
      "product": "C=C[NH+](C)C([O-])(Br)N=C",
      "reaction_energy": 39.6,
      "error": 0.6
    },
    {
      "product": "CN1C(=O)NCCC1Br",
      "reaction_energy": -25.5,
      "error": 0.7
    }
  ]
}

---

{
  "reactant": "N#C[C@H]1C[C@H](C=N)[C@H]1N",
  "reactions_kcal_mol": [
    {
      "product": "N=C=CCC(C=N)C=N",
      "reaction_energy": 22.1,
      "error": 0.6
    },
    {
      "product": "N#CCCC(C=N)C=N",
      "reaction_energy": -6.0,
      "error": 0.6
    },
    {
      "product": "N#CC(C=N)CCC=N",
      "reaction_energy": -3.3,
      "error": 0.6
    }
  ]
}

---

{
  "reactant": "C=C1/C(=N\\C)N(N)C1C",
  "reactions_kcal_mol": [
    {
      "product": "C=NC1=C(C)C(C)N1N",
      "reaction_energy": 8.7,
      "error": 0.6,
      "type": "[1,5] hydrogen shift"
    },
    {
      "product": "C=C=CC.CN=C=NN",
      "reaction_energy": 37.3,
      "error": 0.6,
      "type": "retro-[2+2] cycloaddition"
    },
    {
      "product": "C=C1C(C)=N/C1=N/C.N",
      "reaction_energy": -3.4,
      "error": 0.6,
      "type": "loss of ammonia"
    },
    {
      "product": "C[C@H]1[C@@H]2CCN=C2N1N",
      "reaction_energy": -6.7,
      "error": 0.6
    }
  ]
}